Loss of carbon monoxide: 12 computed examples (gas phase, no zero-point energy; products apart; closed-shell steps only; from a machine-learned potential)

barrier, reaction energy in kJ/mol
O=Cc1ccc(C=O)cc1 → O=Cc1ccccc1.[C-]#[O+]: 376 ± 2, 11 ± 2
CCC(=C=O)OC=O → CCC(=O)C=O.[C-]#[O+]: 207 ± 2, -47 ± 1
CCC(=C=O)OC=O → CCC(O)=C=O.[C-]#[O+]: 265 ± 1, 39 ± 1
C=CC/C=N/C(=O)CS → C=CC/C=N/CS.[C-]#[O+]: 378 ± 9, 53 ± 3
O=COC1(SC=O)OCO1 → O=CSC1(O)OCO1.[C-]#[O+]: 228 ± 3, -1 ± 3
O=c1oooc1=O → O=C1OOO1.[C-]#[O+]: 245 ± 1, 30 ± 1
C=C=CC(=C)CC=O → C=C=CC(=C)C.[C-]#[O+]: 197 ± 1, -6 ± 1
Cn1ccc(Cl)c1C(=O)F → Cn1ccc(Cl)c1F.[C-]#[O+]: 357 ± 3, 119 ± 3
CC(=O)OCC(=O)/N=C/[Si](C)(C)C → COCC(=O)/N=C/[Si](C)(C)C.[C-]#[O+]: 464 ± 4, 127 ± 4
CN(C)/C=N/C(=O)CN → CN(C)/C=N/CN.[C-]#[O+]: 435 ± 3, 76 ± 3
O=Cc1ccc(C(F)F)cc1 → FC(F)c1ccccc1.[C-]#[O+]: 378 ± 4, 12 ± 3
C=CN(O)C(=O)[SiH3] → C=CN(O)[SiH3].[C-]#[O+]: 178 ± 2, 5 ± 2